Loss of carbon monoxide: 10 computed examples (gas phase, electronic energies; products apart; closed-shell steps only; machine-learned potential, ±3 kJ/mol)

(reaction energy; kJ/mol)
- O=C(F)C1CCNC1 → FC1CCNC1.[C-]#[O+]: 75
- O=NC1(O)COCSC1=O → OC12COCSN1O2.[C-]#[O+]: 41
- C[C@@H]1OC(=O)C(=O)[C@@H]1F → C[C@@H]1OC(=O)[C@@H]1F.[C-]#[O+]: 40
- C=C(OC=O)C(C)F → C=C(O)C(C)F.[C-]#[O+]: 19
- O=C1C(O)CN1C=S → O=CCNC=S.[C-]#[O+]: -5
- C[C@@]1(O)C(=O)C[C@@H]1CN → CC(=O)C(C)CN.[C-]#[O+]: -42
- COC(=S)C=O → CO[C]S.[C-]#[O+]: 174
- CC(Cl)C/C(C=O)=C\Cl → CC(Cl)C/C=C\Cl.[C-]#[O+]: 11
- CCOC(C)C(=C=O)C=O → CCOC(C)C=C=O.[C-]#[O+]: 28
- C=C(CCCN)C(=O)Br → C=C(Br)CCCN.[C-]#[O+]: 44